Computed reactions, easiest found (electronic energies, gas phase; products apart; from a machine-learned potential, ±0.02 eV)

Cl[C@@]12N[C@@H](OCS1)O2
* N=COCSC(=O)Cl, barrier 1.12 eV, energy change -1.14 eV
* N=C(Cl)SCOC=O, barrier 1.31 eV, energy change -1.13 eV
* C=O.O=CNC(=S)Cl, barrier 1.46 eV, energy change -0.26 eV